Loss of methanol: 6 computed examples (gas phase, no zero-point energy; products apart; closed-shell steps only; ±0.7 kcal/mol)

(barrier, reaction energy; kcal/mol)
COC(O)(S)C(C)C>>CC(C)C(=O)S.CO  41  3
CON(C)CN(S)C(=O)F>>C/N=C/N(S)C(=O)F.CO  62  -21
CCCC(CC)OC>>CC/C=C\CC.CO  70  18
C=CC(C)(OC)OCCl>>C=CC(=C)OCCl.CO  71  21
CC[C@]1(S)C[C@@]1(NC)OC>>CCC1(S)C/C1=N\C.CO  67  24
CON(C)CN(S)C(=O)F>>C=NCN(S)C(=O)F.CO  58  -15